Computed barriers and reaction energies (gas phase, electronic energies; reactants and products apart; closed-shell steps only; machine-learned potential)

CC1(Cl)OCOC(=C=[CH2:1])C1=[O:2]>>CC1(Cl)OCOC(C#[CH:1])=C1[OH:2]
broken C1-H3; formed O2-H3
barrier 182 ± 3 kJ/mol; energy change +16 ± 3 kJ/mol

C=C=C1OCO[C:1]([CH3:2])([Cl:3])C1=O>>C=C=C1OCO[C:1](=[CH2:2])C1=O.[ClH:3]
broken C1-Cl3, C2-H4; formed Cl3-H4
barrier 195 ± 3 kJ/mol; energy change +79 ± 3 kJ/mol

CC1(Cl)O[CH2:4][O:3][C:2](=C=[CH2:1])C1=O>>CC(Cl)(O[CH:4]=[O:3])C(=O)[C:2]#C[CH3:1]
broken C2-O3, C4-H5; formed C1-H5
barrier 303 ± 3 kJ/mol; energy change -52 ± 3 kJ/mol

C=C=C1O[CH2:1][O:2][C:3](C)(Cl)C1=[O:4]>>C=C=C(O[CH:1]=[O:2])/C(=[C:3](/C)Cl)[OH:4]
broken C1-H5, O2-C3; formed O4-H5
barrier 319 ± 4 kJ/mol; energy change -3 ± 3 kJ/mol

C=C=C1O[CH2:1][O:2][C:3](C)(Cl)C1=[O:4]>>C=C=C(O[CH:1]=[O:2])/C(=[C:3](\C)Cl)[OH:4]
broken C1-H5, O2-C3; formed O4-H5
barrier 322 ± 4 kJ/mol; energy change -6 ± 3 kJ/mol

C=C=[C:1]1C(=[O:4])C(C)(Cl)O[CH2:3][O:2]1>>C=C=[C:1]=C(C(C)(Cl)O[CH:3]=[O:2])[OH:4]
broken C1-O2, C3-H5; formed O4-H5
barrier 350 ± 3 kJ/mol; energy change +31 ± 3 kJ/mol

COS[C:1]#[N:2].ClN1C2=NS[N:4]=C2[NH:3]1>>COS[C:1](=[NH:2])[N:4]1SN=C2C1=[N:3]N2Cl
broken N3-H5; formed C1-N4, N2-H5
barrier 124 ± 4 kJ/mol; energy change +19 ± 4 kJ/mol

CC1=C(N)[CH:1](O)[CH2:2]1>>CC(/C(N)=[CH:1]/O)=[CH2:2]
broken C1-C2
barrier 120 ± 2 kJ/mol; energy change -41 ± 2 kJ/mol

CC1=C(N)[CH:1](O)[CH2:2]1>>CC(/C(N)=[CH:1]\O)=[CH2:2]
broken C1-C2
barrier 179 ± 2 kJ/mol; energy change -14 ± 2 kJ/mol

C[C:1]1=[C:2](N)C([OH:3])C1>>C[C@H:1]1C[C@H]2[C@:2]1(N)[O:3]2
broken O3-H4; formed C1-H4, C2-O3
barrier 251 ± 2 kJ/mol; energy change +57 ± 2 kJ/mol

CC1=C(N)[CH:1]([OH:2])[CH2:3]1>>CC(=C(N)[CH:1]=[O:2])[CH3:3]
broken C1-C3, O2-H4; formed C3-H4
barrier 320 ± 2 kJ/mol; energy change -76 ± 2 kJ/mol

CC1=C([NH2:1])C([OH:2])[CH2:3]1>>CC1=C([NH3+:1])C([OH:2])[CH-:3]1
broken O2-H4, C3-H5; formed N1-H4, O2-H5
barrier 339 ± 2 kJ/mol; energy change +261 ± 2 kJ/mol

CC1=[C:1]([NH2:2])[CH:3](O)C1>>CC(C[CH2:3]O)=[C:1]=[NH:2]
broken C1-C3, N2-H4; formed C3-H4
barrier 393 ± 2 kJ/mol; energy change +23 ± 2 kJ/mol

Cl[C:3]#C[CH:4]1NS1.O1[C@H]2[C@@H]1[C@H]2[CH:2]=[NH:1]>>Cl[C:3](=C=[C:4]1NS1)[C@@H:2]([C@H]1[C@H]2O[C@H]21)[NH2:1]
broken C4-H5; formed N1-H5, C2-C3
barrier 134 ± 4 kJ/mol; energy change -88 ± 4 kJ/mol

O=C(O)C[CH:2]1C[O+:1]1CO[CH3:3]>>O=C(O)C[CH2:2]C[O:1]C[O+]=[CH2:3]
broken O1-C2, C3-H4; formed C2-H4
barrier 126 ± 2 kJ/mol; energy change -56 ± 2 kJ/mol

C/[N:2]=C/C#CC=[CH2:1]>>C[N:2]1C=C=C=C[CH2:1]1
formed C1-N2
barrier 233 ± 2 kJ/mol; energy change +176 ± 2 kJ/mol

C/N=[CH:2]/C#CC=[CH2:1]>>CN=[C:2]=C=C=C[CH3:1]
broken C2-H3; formed C1-H3
barrier 290 ± 2 kJ/mol; energy change +48 ± 2 kJ/mol

C/[N:3]=C/C#[C:2]C=[CH2:1]>>C[NH:3]C=C=[C:2]1C=[CH:1]1
broken C1-H4; formed C1-C2, N3-H4
barrier 315 ± 2 kJ/mol; energy change +189 ± 2 kJ/mol

C=C[C:1]#C/C=N/[CH3:2]>>C=C[CH:1]=C=CN=[CH2:2]
broken C2-H3; formed C1-H3
barrier 341 ± 3 kJ/mol; energy change +8 ± 2 kJ/mol

C=[CH:1][C:2]#[C:3]/C=N/C>>C=[C:1]1[CH:2]=[C:3]1/C=N/C
broken C1-H4; formed C1-C3, C2-H4
barrier 385 ± 2 kJ/mol; energy change +93 ± 2 kJ/mol

C1=NPC([OH:3])O1.CBN[C:1](C)=[O:2]>>CBN[C@@:1](C)([OH:2])[O:3][C@@H]1OC=NP1
broken O3-H4; formed C1-O3, O2-H4
barrier 154 ± 4 kJ/mol; energy change -5 ± 4 kJ/mol

O[C@]12C[C@H:2](C(=[CH2:1])[SiH2]1)[C@:3]2(F)[CH3:4]>>OC1([C:3](F)=[CH2:4])C[CH:2]=C([CH3:1])[SiH2]1
broken C2-C3, C4-H5; formed C1-H5
barrier 225 ± 3 kJ/mol; energy change -34 ± 3 kJ/mol

C=C1[SiH2][C@@:1]2([OH:2])[C@](C)(F)[C@@H]1[CH2:3]2>>C=C1[SiH2][C:1](=[O:2])[C@](C)(F)[C@@H]1[CH3:3]
broken C1-C3, O2-H4; formed C3-H4
barrier 320 ± 3 kJ/mol; energy change -59 ± 3 kJ/mol